Easiest computed reactions found for NCC=C=O, by partner (gas phase, electronic energies; relative to separate molecules; from a machine-learned potential, ±0.03 eV)

- ozone → NCC1OOOC1=O (barrier 0.20 eV, reaction energy -3.12 eV)
- hydrogen bromide → NCCC(=O)Br (barrier 0.40 eV, reaction energy -1.31 eV)
- acetic acid → CC(=O)O/C(O)=C\CN (barrier 0.43 eV, reaction energy -0.38 eV)
- 1-methoxybutadiene → CO[C@H]1C=CCC(=O)[C@@H]1CN (barrier 1.05 eV, reaction energy -1.97 eV)
- furan → NC[C@H]1C(=O)[C@H]2C=C[C@@H]1O2 (barrier 1.42 eV, reaction energy -0.68 eV)